Calculated reactions, lowest barriers found (electronic energies, gas phase; relative to the pair in contact; products in contact; machine-learned potential)

C1CO1.C=C[O-]

| product | reaction energy (kcal/mol) | barrier (kcal/mol) | kind |
|---|---|---|---|
| C=COCC[O-] | -4.2 ± 0.2 | 13.7 ± 0.2 |  |
| O=CCCC[O-] | -25.3 ± 0.3 | 42.2 ± 0.2 |  |
| C=CO.C=C[O-] | -27.7 ± 0.2 | 49.4 ± 2.0 |  |

C=C[O-].CC1CO1

| product | reaction energy (kcal/mol) | barrier (kcal/mol) | kind |
|---|---|---|---|
| C=COCC(C)[O-] | -4.7 ± 0.3 | 14.1 ± 0.3 |  |
| C=COC(C)C[O-] | -3.6 ± 0.3 | 16.5 ± 0.3 |  |
| CC(C[O-])CC=O | -21.6 ± 0.3 | 17.2 ± 0.3 |  |
| C=CC[O-].C=CO | 10.6 ± 0.3 | 24.4 ± 0.3 |  |